Isomers by computed energy, kcal/mol (electronic energies, gas phase; best shapes found; ±0.6 kcal/mol)

C[C@@H](O)N1C[C@@H](O)CCC1=O  0.0
C[C@@H](O)N1C[C@@H]2CC[C@@]1(O)O2  18.6
C[C@@H](O)NC[C@@H]1CC=C(O)O1  31.7

---

C[C@@H]1CCC[C@H](CBr)[C@@]1(O)P  0.0
CC(CCCCCBr)C(=O)P  7.8
CCCCCC(CBr)C(=O)P  8.3

---

NC1CCOC1  0.0
COCCC=N  12.6
COC/C=C\N  13.2
C=CC(N)OC  13.5

---

CC1(S)CPSC1=S  0.0
S=C1SPCC1CS  3.7
C[C@@]12CPS[C@]1(S)S2  6.1
C[C@@]1(S)CP2S[C@]21S  12.9
CPSC(=S)C(C)=S  16.0
CC1(CPS)SC1=S  21.5
C=PS/C(S)=C(\C)S  25.6